Loss of ethane: 6 computed examples (gas phase, electronic energies; products apart; closed-shell steps only; machine-learned potential, ±0.6 kcal/mol)

(barrier, reaction energy; kcal/mol)
C/C=C(\F)C(C)(N)C(=N)CC>>C/C=C(\F)C(C)(N)C#N.CC  103  9
CCC(=C=C(N)O)CO>>CC.N=C(O)C#CCO  78  13
CCC(=C=C(N)O)CO>>CC.NC(=O)C#CCO  67  2
CCC(=O)/C=N\C>>C=NC=C=O.CC  82  26
CCOC(N)(C=N)CC>>CC.CCOC(=N)C=N  98  9
C/C=C\[SiH](C)CC>>C=C/C=[SiH]\C.CC  85  45